Lowest calculated barriers found (electronic energies, gas phase; reactants and products apart; closed-shell steps only; machine-learned potential)

From CCC(N)N1CCC1=C=O
1. CCC1NC(O)=C2CCN21; Ea = 39.2 ± 0.7 kcal/mol   ΔE = -4.3 ± 0.7 kcal/mol
2. CCC=N.O=CC1=NCC1; Ea = 48.1 ± 0.7 kcal/mol   ΔE = 5.5 ± 0.7 kcal/mol
3. CCC=N.O=C=C1CCN1; Ea = 59.7 ± 0.7 kcal/mol   ΔE = 22.2 ± 0.7 kcal/mol
4. CCC(=N)NCCC=C=O; Ea = 73.8 ± 0.7 kcal/mol   ΔE = -31.3 ± 0.7 kcal/mol

From BC(N)=C=N.CC1=CC1(O)S
1. C[C@@]1([BH2-]C(=[NH2+])C#N)C[C@@]1(O)S; Ea = 13.0 ± 0.8 kcal/mol   ΔE = -54.5 ± 0.8 kcal/mol  (addition)
2. [BH2-]=C1[NH2+][C@@H]2[C@@](O)(S)[C@]2(C)C1=N; Ea = 13.1 ± 0.9 kcal/mol   ΔE = -44.6 ± 0.8 kcal/mol  ([3+2] cycloaddition)

From C/C(CO)=N/P.Sn1nn[nH][nH][nH]1
1. CC(CO)(NP)n1[nH][nH]nnn1S; Ea = 32.5 ± 0.9 kcal/mol   ΔE = -26.9 ± 0.9 kcal/mol  (addition)

From C=C(C)C1(N)CNO1
1. C=C(C)C(N)=O.C=N; Ea = 40.8 ± 2.1 kcal/mol   ΔE = -43.6 ± 0.6 kcal/mol  (retro-[2+2] cycloaddition)
2. C=C(C)C(=[NH2+])CN[O-]; Ea = 42.0 ± 2.1 kcal/mol   ΔE = 22.6 ± 2.1 kcal/mol  (ring opening)
3. C=C(C)C(=N)CNO; Ea = 44.3 ± 2.1 kcal/mol   ΔE = -10.8 ± 0.6 kcal/mol

From CCC1(N)CO1
1. CCC(=N)CO; Ea = 31.0 ± 0.4 kcal/mol   ΔE = -13.6 ± 0.4 kcal/mol
2. CCC(N)C=O; Ea = 34.6 ± 0.4 kcal/mol   ΔE = -14.8 ± 0.4 kcal/mol
3. C/C=C(/N)CO; Ea = 41.7 ± 0.4 kcal/mol   ΔE = -7.6 ± 0.4 kcal/mol
4. CCC(=N)OC; Ea = 60.8 ± 0.4 kcal/mol   ΔE = -16.3 ± 0.4 kcal/mol
5. CCC1(N)[CH-][OH+]1; Ea = 71.1 ± 0.4 kcal/mol   ΔE = 61.0 ± 0.4 kcal/mol  ([1,2] hydrogen shift)

From C=C[C@@]1(C)[C@@H](O)[C@H](F)[C@@H]1F
1. C/C=C(/C)[C@@H](F)[C@@H](F)C=O; Ea = 30.2 ± 0.7 kcal/mol   ΔE = -12.1 ± 0.7 kcal/mol
2. C/C=C(\C)[C@@H](F)[C@@H](F)C=O; Ea = 35.2 ± 0.7 kcal/mol   ΔE = -12.5 ± 0.7 kcal/mol
3. C[C@]12CCO[C@H]1[C@H](F)[C@@H]2F; Ea = 74.8 ± 0.7 kcal/mol   ΔE = -9.4 ± 0.7 kcal/mol
4. C=C[C@H](C)[C@@H](F)[C@@H](F)C=O; Ea = 77.8 ± 0.7 kcal/mol   ΔE = -9.2 ± 0.7 kcal/mol
5. C=C[C@@](C)(C=O)[C@@H](F)CF; Ea = 83.3 ± 0.7 kcal/mol   ΔE = -9.7 ± 0.7 kcal/mol

From N=C(CCF)CCCO
1. C=CC(=N)CCCO.F; Ea = 62.0 ± 0.6 kcal/mol   ΔE = 11.4 ± 0.6 kcal/mol  (loss of hydrogen fluoride)
2. N/C(=C\CF)CCCO; Ea = 63.6 ± 0.6 kcal/mol   ΔE = 0.7 ± 0.6 kcal/mol  ([1,3] hydrogen shift)
3. N/C(=C/CCO)CCF; Ea = 69.2 ± 0.6 kcal/mol   ΔE = 3.7 ± 0.6 kcal/mol  ([1,3] hydrogen shift)
4. C=CCC(=N)CCF.O; Ea = 72.3 ± 0.6 kcal/mol   ΔE = 13.0 ± 0.6 kcal/mol  (loss of water)
5. C=O.CCC(=N)CCF; Ea = 94.3 ± 0.6 kcal/mol   ΔE = 18.9 ± 0.6 kcal/mol  (loss of formaldehyde)
6. CCCO.N#CCCF; Ea = 102.5 ± 0.6 kcal/mol   ΔE = 7.9 ± 0.6 kcal/mol
7. CCF.N#CCCCO; Ea = 103.2 ± 0.7 kcal/mol   ΔE = 4.1 ± 0.6 kcal/mol

From CC1=CCCC1(C)C=S
1. C[C@@]12C=CC[C@]1(C)[C@@H]2S; Ea = 35.0 ± 0.6 kcal/mol   ΔE = 8.4 ± 0.6 kcal/mol
2. C=C1C=CCC1(C)CS; Ea = 46.2 ± 0.6 kcal/mol   ΔE = -0.1 ± 0.6 kcal/mol